Easiest reactions found, calculated (gas phase, no zero-point energy; products apart; closed-shell steps only)

# CC=C=C1CN[C@@H]2N(O)[C@]12F
- CC=C=C1CNCC1(F)N=O: Ea = 53.2 ± 0.9 kcal/mol, ΔE -7.1 ± 0.8 kcal/mol
- CC=C=C1CNC(O)N=C1F: Ea = 58.1 ± 2.2 kcal/mol, ΔE -62.9 ± 0.8 kcal/mol
- C/C=C/C1=C(F)C(N=O)NC1: Ea = 63.5 ± 0.8 kcal/mol, ΔE -22.2 ± 0.8 kcal/mol
- C/C=C/C1=C(F)N(O)C=NC1: Ea = 65.2 ± 0.8 kcal/mol, ΔE -36.4 ± 0.8 kcal/mol
- CC=C=C1CNC2=NC12F.O: Ea = 75.2 ± 0.8 kcal/mol, ΔE +12.2 ± 0.8 kcal/mol

* * *

# C[C@@H]([C@H](C)O)[C@H](C)CO
- C/C=C(\C)C(C)CO.O: Ea = 66.5 ± 0.4 kcal/mol, ΔE +10.7 ± 0.4 kcal/mol
- C=C(C)[C@@H](C)[C@H](C)O.O: Ea = 74.6 ± 0.4 kcal/mol, ΔE +9.1 ± 0.4 kcal/mol
- C.C[C@H](CO)[C@@H](C)C=O: Ea = 86.0 ± 0.4 kcal/mol, ΔE +9.7 ± 0.4 kcal/mol
- CC=O.CCC(C)CO: Ea = 90.6 ± 0.4 kcal/mol, ΔE +14.1 ± 0.4 kcal/mol
- C=O.CC[C@@H](C)[C@H](C)O: Ea = 93.8 ± 0.4 kcal/mol, ΔE +19.8 ± 0.4 kcal/mol

* * *

# CC(=C=S)OC(O)CO
- CC1=C(S)OC(CO)O1: Ea = 33.3 ± 0.6 kcal/mol, ΔE -16.7 ± 0.6 kcal/mol
- CC(=O)C=S.O=CCO: Ea = 34.6 ± 2.1 kcal/mol, ΔE -5.3 ± 0.6 kcal/mol
- CC#CS.O=C(O)CO: Ea = 44.1 ± 0.6 kcal/mol, ΔE -4.6 ± 0.6 kcal/mol
- CC(O)=C=S.O=CCO: Ea = 46.1 ± 0.6 kcal/mol, ΔE +12.0 ± 0.6 kcal/mol
- CC(=O)C=S.O/C=C\O: Ea = 48.6 ± 0.6 kcal/mol, ΔE +1.7 ± 0.6 kcal/mol
- C[C@@H]1O[C@H](O)COC1=S: Ea = 56.4 ± 0.7 kcal/mol, ΔE -24.9 ± 0.6 kcal/mol

* * *

# CC[Si@@H](C)C[C@@H](C)OC
- C=CC.CC[SiH](C)OC: Ea = 41.3 ± 0.6 kcal/mol, ΔE -6.7 ± 0.6 kcal/mol
- C=CC[SiH](C)CC.CO: Ea = 69.2 ± 0.6 kcal/mol, ΔE +18.0 ± 0.6 kcal/mol
- C.CC[SiH](C)/C=C\OC: Ea = 90.4 ± 2.1 kcal/mol, ΔE +18.1 ± 0.6 kcal/mol
- CC.COC(C)/C=[SiH]\C: Ea = 98.9 ± 0.6 kcal/mol, ΔE +48.9 ± 0.6 kcal/mol

* * *

# CC/N=C(/CN=S)SCCCl
- CCN1SN=CC1SCCCl: Ea = 40.0 ± 2.1 kcal/mol, ΔE -21.8 ± 2.1 kcal/mol
- CCNC1(SCCCl)C=NS1: Ea = 40.8 ± 2.1 kcal/mol, ΔE -11.2 ± 2.1 kcal/mol
- CC/N=C(/C=[NH+]\[S-])SCCCl: Ea = 52.6 ± 2.1 kcal/mol, ΔE -11.1 ± 2.1 kcal/mol
- C=CCl.CCNC(=S)CN=S: Ea = 55.2 ± 2.1 kcal/mol, ΔE +8.1 ± 2.1 kcal/mol
- C=CS/C(CN=S)=N\CC.Cl: Ea = 64.0 ± 2.2 kcal/mol, ΔE +16.6 ± 2.1 kcal/mol

* * *

# CC1ON/C1=C\F
- C[C@@H]1O[C@H](F)C1=N: Ea = 27.9 ± 2.1 kcal/mol, ΔE -48.2 ± 0.5 kcal/mol
- CC1C=C(F)NO1: Ea = 109.4 ± 0.5 kcal/mol, ΔE -20.2 ± 0.5 kcal/mol

* * *

# COC1=NC[C@@]2(Br)C[C@@H]12
- C=N/C(=C\C(=C)Br)OC: Ea = 59.5 ± 0.6 kcal/mol, ΔE +20.8 ± 0.6 kcal/mol
- COC1=CCC(Br)C=N1: Ea = 60.0 ± 0.7 kcal/mol, ΔE -1.1 ± 0.6 kcal/mol
- COC1=CC(C)(Br)C=N1: Ea = 67.6 ± 0.6 kcal/mol, ΔE -2.9 ± 0.6 kcal/mol
- COC1=CCC(Br)=CN1: Ea = 70.2 ± 0.6 kcal/mol, ΔE +0.3 ± 0.6 kcal/mol

* * *

# CCN/C=C(\F)NC
- CC/N=C/[C]NC.F: Ea = 38.5 ± 0.6 kcal/mol, ΔE +36.0 ± 0.6 kcal/mol
- C=C.CNC(F)C=N: Ea = 60.2 ± 0.6 kcal/mol, ΔE +16.6 ± 0.6 kcal/mol
- CCNC/C(F)=N/C: Ea = 61.7 ± 0.6 kcal/mol, ΔE -8.6 ± 0.6 kcal/mol
- C.C=N/C=C(\F)NC: Ea = 87.6 ± 2.1 kcal/mol, ΔE +15.1 ± 0.6 kcal/mol
- CNC1(F)CCNC1: Ea = 107.9 ± 0.6 kcal/mol, ΔE -18.0 ± 0.6 kcal/mol

* * *

# C[C@@H]1C(=S)C(=S)O[C@H]1Cl
- CC1=COC(=S)C1=S.Cl: Ea = 47.5 ± 0.6 kcal/mol, ΔE +9.2 ± 0.6 kcal/mol
- CC(C=O)C(=S)C(=S)Cl: Ea = 49.1 ± 0.6 kcal/mol, ΔE +13.7 ± 0.6 kcal/mol
- CC1=C(S)C(=S)OC1Cl: Ea = 53.5 ± 0.6 kcal/mol, ΔE -9.9 ± 0.6 kcal/mol
- C=CC(Cl)OC(S)=C=S: Ea = 71.9 ± 0.6 kcal/mol, ΔE +41.2 ± 0.7 kcal/mol
- CC(C(=O)Cl)C(=S)C=S: Ea = 75.7 ± 2.1 kcal/mol, ΔE +2.0 ± 0.6 kcal/mol

* * *

# C=C=C=C(Br)C/C=C\O
- C=C=C[C@@]1(Br)C[C@H]1C=O: Ea = 32.0 ± 0.6 kcal/mol, ΔE -8.7 ± 0.6 kcal/mol
- O[C@@H]1CC#C[C@]2(Br)C[C@H]12: Ea = 47.0 ± 0.6 kcal/mol, ΔE +22.1 ± 0.7 kcal/mol
- Br.C=C=C=C=C/C=C\O: Ea = 59.2 ± 2.1 kcal/mol, ΔE +20.6 ± 0.7 kcal/mol

* * *

# C[C@@H](F)[C@@H]1O[C@@](N)(F)C1=O
- C[C@@H](F)[C@H](O)C(=O)C(=N)F: Ea = 36.4 ± 0.7 kcal/mol, ΔE -5.9 ± 0.7 kcal/mol
- C[C@@H](F)[C@@H]1OC(=N)C1=O.F: Ea = 39.8 ± 0.8 kcal/mol, ΔE +11.4 ± 0.7 kcal/mol
- C=C[C@@H]1O[C@@](N)(F)C1=O.F: Ea = 64.3 ± 0.7 kcal/mol, ΔE +16.8 ± 0.7 kcal/mol
- C/C(F)=C\C(=O)C(N)(O)F: Ea = 66.0 ± 0.8 kcal/mol, ΔE -14.7 ± 0.7 kcal/mol

* * *

# NC(N)C[C@@H]1CO[C@H](CF)C1
- N.N=CC[C@@H]1CO[C@H](CF)C1: Ea = 58.1 ± 0.8 kcal/mol, ΔE +13.3 ± 0.8 kcal/mol
- NC(N)CC(CO)C/C=C/F: Ea = 73.3 ± 0.8 kcal/mol, ΔE +11.6 ± 0.8 kcal/mol
- C[C@@H]1CO[C@H](CF)C1.N=CN: Ea = 85.1 ± 2.1 kcal/mol, ΔE +9.0 ± 0.8 kcal/mol
- C=C(CC(N)N)CC(O)CF: Ea = 85.1 ± 0.8 kcal/mol, ΔE +8.0 ± 0.8 kcal/mol
- COC(/C=C/CC(N)N)CF: Ea = 92.9 ± 2.1 kcal/mol, ΔE +19.3 ± 0.8 kcal/mol